Hydrogen shift, calculated barrier and reaction energy (gas phase, electronic energies; closed-shell steps only; from a machine-learned potential, ±0.02 eV)

barrier, reaction energy in eV
C[C@@H]1[C@H]2CN=C(N=O)[C@@H]1CN2>>C[C@@H]1[C@H]2C=N/C(=N/[O-])[C@@H]1C[NH2+]2  2.20  1.25
CC1=CSCOC1>>CC1=C[SH+]CO[CH-]1  2.57  2.19
C#CC1=NC(C)NN1>>C#C[C-]1NC(C)N=[NH+]1  2.59  0.90
CC1=NOCCC1=O>>CC1=N[OH+]CC=C1[O-]  2.76  2.48
CB1OCCC1Cl>>C[BH-]1[O+]=CCC1Cl  2.94  1.70
CN1CC=NSC1=S>>C[N+]1=CC=NSC1[S-]  3.24  1.34